Computed reactions, easiest found (gas phase, electronic energies; relative to separate molecules; products apart, ions in contact; closed-shell steps only; machine-learned potential)

From COCC(C=[N+](C)C)COC

| product | barrier (kcal/mol) | reaction energy (kcal/mol) |
|---|---|---|
| C=O.COCC(C)C=[N+](C)C | 97.8 ± 2.1 | +4.2 ± 0.8 |


From C=CC1=CNC1.S=CN1CS1

| product | barrier (kcal/mol) | reaction energy (kcal/mol) |
|---|---|---|
| [S-]C(C/C=C1/C=[NH+]C1)N1CS1 | 17.7 ± 0.8 | +12.5 ± 0.8 |
| C=C=C1CNC1SCN1CS1 | 36.4 ± 0.8 | -5.0 ± 0.8 |


From C=C1SC(C)S1.N/C(S)=N\O

| product | barrier (kcal/mol) | reaction energy (kcal/mol) |
|---|---|---|
| C[C@@H]1S[C@](C)(N(O)C(N)=S)S1 | 16.9 ± 0.8 | -25.1 ± 0.8 |
| C[C@@H]1S[C@@](C)([C@](N)(S)N=O)S1 | 30.1 ± 0.9 | -3.1 ± 0.8 |
| C[C@@H]1S[C@](C)([C@](N)(S)N=O)S1 | 31.7 ± 0.8 | +1.2 ± 0.8 |
| C[C@@H]1S[C@@](C)(N(O)C(=N)S)S1 | 38.2 ± 0.8 | -4.6 ± 0.8 |
| C[C@@H]1S[C@@H](C[C@](N)(S)N=O)S1 | 48.7 ± 0.8 | +2.9 ± 0.8 |


From C[C@H]1N[C@@](F)(/N=N/C(=S)Br)O1

| product | barrier (kcal/mol) | reaction energy (kcal/mol) |
|---|---|---|
| C[C@H]1N[C@@](F)(N2N=C(Br)S2)O1 | 30.4 ± 2.1 | +2.1 ± 0.8 |
| CC=N.O=C(F)/N=N/C(=S)Br | 32.5 ± 0.8 | +5.2 ± 0.8 |
| CC=O.N=C(F)/N=N/C(=S)Br | 53.8 ± 0.8 | +10.1 ± 0.8 |
| CC1NS/C(Br)=N\N=C(\F)O1 | 56.4 ± 2.1 | -14.5 ± 0.8 |
| CC1N/C(F)=N/N=C(/Br)SO1 | 63.5 ± 2.2 | +9.2 ± 0.8 |
| CC(O)/N=C(F)\N=N\C(=S)Br | 90.5 ± 0.8 | -1.3 ± 0.8 |


From C=C=CCNF.N[C@H]1C[C@@H](O)O1

| product | barrier (kcal/mol) | reaction energy (kcal/mol) |
|---|---|---|
| C=[C-][C@H](CNF)[NH2+][C@H]1C[C@@H](O)O1 | 49.1 ± 0.8 | +39.5 ± 0.9 |
| C=C[C@@H](CNF)N[C@H]1C[C@@H](O)O1 | 50.5 ± 0.9 | -30.1 ± 0.8 |


From C/N=C/C(=N)Cl.O=C(O)C1=NS1

| product | barrier (kcal/mol) | reaction energy (kcal/mol) |
|---|---|---|
| CNC(OC(=O)C1=NS1)C(=N)Cl | 7.9 ± 0.8 | -9.7 ± 0.8 |
| CN=C=C(Cl)NC1(C(=O)O)NS1 | 39.5 ± 0.9 | -10.3 ± 0.8 |
| C=NC(C(=N)Cl)C(O)(O)C1=NS1 | 42.9 ± 0.9 | -0.7 ± 0.9 |
| C=N[C@H](O[C@H](O)C1=NS1)C(=N)Cl | 50.9 ± 0.8 | +9.3 ± 0.9 |


From C1=C2NOC2=CC1.O=C(P)C1=NC1=S

| product | barrier (kcal/mol) | reaction energy (kcal/mol) |
|---|---|---|
| N=C([C]SC1CC=C2ON=C21)C(=O)P | 23.4 ± 2.2 | -14.8 ± 1.0 |
| P=C(O[C@H]1CC=C2NO[C@@H]21)C1=NC1=S | 29.7 ± 1.0 | -21.2 ± 1.0 |


From NC1=C2CC12S.O=CC1C=C1O

| product | barrier (kcal/mol) | reaction energy (kcal/mol) |
|---|---|---|
| N=C1[C@@]2(/C=C(O)/C=C\O)C[C@@]12S | 7.9 ± 0.9 | -80.0 ± 0.8 |
| NC1=C2CC12S.O=C=CCC=O | 19.8 ± 0.8 | -38.3 ± 0.8 |
| N[C@]1(OC[C@@H]2C=C2O)C2=C[C@]21S | 36.3 ± 0.8 | -1.5 ± 0.8 |